Isomers by computed energy, eV (gas phase, no zero-point energy; best shapes found)

CC1=C(C)C(=O)CC1 < CC(=C=O)C1(C)CC1 < CC1(C=O)CC12CC2
0.00, 1.71 ± 0.01, 2.16 ± 0.01

COC([O-])(COC(F)(F)F)C[Si](C)(C)C < COC(O)([CH-][Si](C)(C)C)COC(F)(F)F < COC(O)([CH-]OC(F)(F)F)C[Si](C)(C)C
0.00, 1.06 ± 0.05, 1.38 ± 0.05

CC#CCNC=N < C=C=C(C=N)CN < C=C=C1CNC1N < C=C[C@@]12CN1[C@H]2N < NC1C#CCCN1 < C#C[C-]1CNC1[NH3+]
0.00, 0.15 ± 0.02, 0.83 ± 0.02, 0.86 ± 0.02, 1.38 ± 0.02, 3.22 ± 0.02

O=C(F)OC1=[N+]([O-])CC1 < O=NC1(OC(=O)F)CC1 < FC12OCCC(=NO1)O2
0.00, 0.14 ± 0.03, 0.60 ± 0.03